Calculated reaction energies (electronic energies, gas phase; reactants and products apart)

reaction, reaction energy (eV)
C=NC(=N)Cl.N#CC1C[SiH2]1 >> N=C(Cl)N1CN=C=CC[SiH2]1  -1.52 ± 0.03
NC#CN1CC(F)S1 >> NC1=C=NCC(F)S1  -0.95 ± 0.03
NC#CN1CC(F)S1 >> [NH2+]=C=C=NCC(F)[S-]  0.96 ± 0.09
NC#CN1CC(F)S1 >> N[C]C1=NCC(F)S1  -1.51 ± 0.02
CCC#C[C@@H]1C(=O)[C@H]1C >> C/C=C/C#CCC.[C-]#[O+]  -0.93 ± 0.02
CCC#C[C@@H]1C(=O)[C@H]1C >> CCC=C=CC(C)=C=O  -0.89 ± 0.02
CCC#C[C@@H]1C(=O)[C@H]1C >> C/C=C(/C#CCC)C=O  -0.96 ± 0.02